[1,4] hydrogen shift: 12 computed examples (gas phase, no zero-point energy; closed-shell steps only)

reaction energy, barrier in kcal/mol
C=NC(C)(C)/C(S)=N/N>>C=[NH+]C(C)(C)/C([S-])=N/N  10.8 ± 0.6  11.2 ± 0.6
C/C(Br)=C(\O)C(=N)N>>C/C(Br)=C(\[O-])C(N)=[NH2+]  10.5 ± 0.6  12.1 ± 0.6
CCC(C#CNS)CF>>CCC(C=C=[NH+][S-])CF  3.4 ± 0.7  42.8 ± 0.6
CSC/C(=C\S)N(C)S>>CSC/C(CS)=[N+](/C)[S-]  -0.3 ± 0.6  52.1 ± 0.7
C/C(Br)=C(C)/C=C/N>>C/C(=C/[C]N)C(C)Br  30.3 ± 0.6  54.7 ± 0.6
CC(=O)/C(S)=C\CN>>CC([O-])/C(S)=C\C=[NH2+]  46.2 ± 0.6  57.9 ± 0.6
NNC#CCOCF>>N=[NH+]/[C-]=C/COCF  17.5 ± 0.6  62.6 ± 0.6
SCO/C=N/S>>[S-]COCN=[SH+]  53.3 ± 2.1  62.6 ± 2.1
CCC1(C(C)C)CN=C=C1N>>CC[C@]1(C(C)C)C=N[C][C@H]1N  16.3 ± 2.1  64.2 ± 0.8
C=CC(=C)P(C)OC>>C=CC(C)=P(=C)OC  34.3 ± 0.6  66.7 ± 2.1
C[C@H]1C(=O)C(=N)CO[C@H]1C>>CC1=C([O-])C(=[NH2+])COC1C  17.1 ± 0.7  75.8 ± 0.7
C=C1O[C@H]2CC[C@H]2N1C>>CC1=[N+](C)[C-]2CCC2O1  40.9 ± 0.7  88.6 ± 0.7